Isomers, calculated energies in kcal/mol (gas phase, no zero-point energy; best shapes found)

NC=C=CNC=O  0
C#CC(N)NC=O  4 ± 1
NC=C=CC1NO1  63 ± 1

CC1=C(CO)OCOC1  0
CC1(C(=O)CO)COC1  7 ± 1
C[C@]12CO[C@H]1O[C@H]2CO  22 ± 1

NC1=NCC1=C=C=O  0
N=C1NCC1=C=C=O  1 ± 1
C=NC(N)=C=C=C=O  15 ± 1
N=C1N2CC12C=C=O  16 ± 1

CCSC(=O)C1=C(C)CCO1  0
C=C(C)C1=C(SCC)OCO1  25 ± 1
C=C(C)[C-]1[O+]=COC1SCC  66 ± 2